Calculated reactions, lowest barriers found (electronic energies, gas phase; reactants and products apart)

CNC(F)CC#CON(C)C
1. C=NC.CNC(F)CC=C=O; energy change -200 ± 3 kJ/mol   activation energy 60 ± 3 kJ/mol
2. C/N=C\CC#CON(C)C.F; energy change 74 ± 3 kJ/mol   activation energy 181 ± 3 kJ/mol  (loss of hydrogen fluoride)
3. CN.CN(C)OC#C/C=C/F; energy change 111 ± 3 kJ/mol   activation energy 289 ± 3 kJ/mol  (loss of methylamine)
4. C/N=C\F.CC#CON(C)C; energy change 76 ± 3 kJ/mol   activation energy 433 ± 3 kJ/mol

C[C@H]1CC=C(O)O[Si@H]1CO
1. C[C@@H](CCC(=O)O)[Si@@H]1CO1; energy change 41 ± 3 kJ/mol   activation energy 190 ± 3 kJ/mol
2. C[C@H]1CC[C@@]2(O)OC[Si@@H]1O2; energy change -54 ± 3 kJ/mol   activation energy 194 ± 3 kJ/mol
3. C[C@@H](CC=C=O)[Si@@H](O)CO; energy change 38 ± 3 kJ/mol   activation energy 202 ± 3 kJ/mol
4. C[C@H]1CCC(=O)O[Si@H]1CO; energy change -86 ± 3 kJ/mol   activation energy 218 ± 3 kJ/mol  ([1,3] hydrogen shift)
5. CC(/C=C\C(=O)O)[SiH2]CO; energy change 95 ± 3 kJ/mol   activation energy 267 ± 3 kJ/mol
6. C=C[C@H](O)O[Si@H](C=C)CO; energy change 102 ± 3 kJ/mol   activation energy 303 ± 3 kJ/mol
7. C=[Si]1OC(O)=CCC1C.O; energy change 115 ± 3 kJ/mol   activation energy 313 ± 3 kJ/mol  (loss of water)
8. C[C@H]1C[C@H]2OC[Si@@H]1O[C@H]2O; energy change -2 ± 3 kJ/mol   activation energy 353 ± 3 kJ/mol

OCCPS.S=C1CC=NN1
1. OCCPSC1(S)CC=NN1; energy change -24 ± 3 kJ/mol   activation energy 109 ± 3 kJ/mol  (addition)
2. SPCCOC1(S)CC=NN1; energy change 3 ± 3 kJ/mol   activation energy 152 ± 3 kJ/mol  (addition)
3. OCCP(S)C1(S)CC=NN1; energy change -36 ± 3 kJ/mol   activation energy 205 ± 4 kJ/mol  (addition)

N=C=C1NOCC1F
1. N=C(C#[NH+])C(F)C[O-]; energy change 134 ± 9 kJ/mol   activation energy 141 ± 9 kJ/mol  (ring opening)
2. C=O.[NH+]#C/C([NH-])=C\F; energy change 156 ± 2 kJ/mol   activation energy 159 ± 2 kJ/mol  (retro-[3+2] cycloaddition)
3. N=CC(=N)C(F)C=O; energy change -196 ± 2 kJ/mol   activation energy 171 ± 9 kJ/mol
4. N=C(F)C1=CCON1; energy change -94 ± 2 kJ/mol   activation energy 215 ± 2 kJ/mol  ([1,3] shift of a group)
5. N#CC(=N)C(F)CO; energy change -229 ± 2 kJ/mol   activation energy 225 ± 2 kJ/mol
6. N#CC1=NOCC1F.[H][H]; energy change -20 ± 2 kJ/mol   activation energy 264 ± 3 kJ/mol  (loss of hydrogen)